Calculated reaction path (gas phase, no zero-point energy; from a machine-learned potential, ±4 kJ/mol)

CO/C(C)=N\Cc1ccncc1 → C.CC(=O)/N=C/c1ccncc1 (loss of methane)

Start (Å)
C 2.9 -0.7 -1.1
C 1.8 -0.2 -0.2
O 2.2 0.5 0.9
C 3.6 0.6 1.2
N 0.6 -0.3 -0.5
C -0.3 0.3 0.5
C -1.8 0.1 0.1
C -2.1 -0.5 -1.1
C -3.5 -0.7 -1.4
N -4.5 -0.4 -0.6
C -4.1 0.2 0.6
C -2.8 0.4 0.9
H 3.5 -1.4 -0.6
H 3.5 0.0 -1.6
H 2.3 -1.3 -1.9
H 4.2 1.0 0.3
H 3.7 1.3 2.0
H 4.0 -0.4 1.5
H -0.2 1.4 0.6
H -0.2 -0.1 1.5
H -1.4 -0.8 -1.8
H -3.8 -1.1 -2.4
H -4.9 0.4 1.2
H -2.6 0.8 1.9

Saddle point (Å), 290 kJ/mol above the start
C 3.3 -0.7 -1.3
C 2.3 0.1 -0.6
O 2.6 0.9 0.3
C 1.6 0.7 2.2
N 1.0 -0.2 -0.9
C 0.1 0.5 -0.2
C -1.3 0.1 -0.2
C -1.9 -0.2 -1.5
C -3.3 -0.6 -1.5
N -4.0 -0.8 -0.4
C -3.4 -0.6 0.8
C -2.1 -0.2 0.9
H 3.7 -1.4 -0.6
H 4.1 -0.1 -1.7
H 2.9 -1.2 -2.2
H 2.5 0.3 2.3
H 1.5 1.8 2.2
H 0.8 0.1 2.6
H 0.2 1.6 -0.3
H 0.5 0.5 0.9
H -1.4 -0.0 -2.4
H -3.8 -0.7 -2.4
H -4.0 -0.8 1.7
H -1.6 -0.0 1.9

Product (Å), -26 kJ/mol from the start
C 3.3 -0.0 -2.1
C 2.3 0.8 -1.4
O 2.5 1.9 -0.9
C 0.9 0.1 3.4
N 1.0 0.3 -1.6
C 0.2 0.4 -0.5
C -1.1 -0.1 -0.5
C -1.8 -0.6 -1.6
C -3.1 -1.0 -1.5
N -3.8 -0.9 -0.4
C -3.2 -0.4 0.7
C -1.9 0.0 0.7
H 3.2 -1.0 -1.7
H 4.3 0.4 -1.9
H 3.2 -0.0 -3.2
H 1.8 0.1 4.1
H 0.8 1.1 3.0
H 0.0 -0.2 3.9
H 0.6 0.8 0.4
H 1.1 -0.6 2.6
H -1.2 -0.7 -2.5
H -3.6 -1.4 -2.4
H -3.8 -0.3 1.6
H -1.4 0.5 1.6

Bond lengths, start to saddle to product (Å; atoms in order): O3–C4 1.42, 2.15, 4.92; C6–H20 1.09, 1.18, 3.35; C4–H20 3.87, 1.62, 1.09